Computed barriers and reaction energies (electronic energies, gas phase; reactants and products apart; closed-shell steps only)

Cc1ccc([CH2:3][c:2]2cccc[cH:1]2)cc1>>Cc1ccc([C@@H:3]2[C@H:1]3C=CC=C[C@H:2]32)cc1
broken C3-H4; formed C1-C3, C2-H4
Ea = 340 ± 9 kJ/mol, ΔE = +145 ± 2 kJ/mol

Cc1ccc(Cc2c[cH:1]cc[cH:2]2)[cH:3]c1>>Cc1ccc2[c:3](c1)[CH:1]1C=C[CH2:2]C(=C1)C2
broken C3-H4; formed C1-C3, C2-H4
Ea = 443 ± 2 kJ/mol, ΔE = +262 ± 2 kJ/mol

C=[N:2]C1(N)CO1.F[C:1](F)=C=C=S>>C=[N+:2](C1(N)CO1)[C:1](F)(F)C#C[S-]
formed C1-N2
Ea = 13 ± 4 kJ/mol, ΔE = -18 ± 4 kJ/mol

CC(=[O:3])[OH:4].N#C/[CH:2]=[CH:1]\C1CO1>>CC([O:3][C@@H:1]([C@@H]1CO1)[CH2:2]C#N)=[O:4]
broken O4-H5; formed C1-O3, C2-H5
Ea = 142 ± 3 kJ/mol, ΔE = -60 ± 3 kJ/mol

CC(=[O:3])[OH:4].N#C/[CH:2]=[CH:1]\C1CO1>>CC([O:3][C@H:1]([C@@H]1CO1)[CH2:2]C#N)=[O:4]
broken O4-H5; formed C1-O3, C2-H5
Ea = 150 ± 3 kJ/mol, ΔE = -53 ± 3 kJ/mol

CC(=[O:3])[OH:4].N#C/[CH:2]=[CH:1]\C1CO1>>CC([O:3][C@H:2](C#N)[CH2:1][C@@H]1CO1)=[O:4]
broken O4-H5; formed C1-H5, C2-O3
Ea = 185 ± 3 kJ/mol, ΔE = -43 ± 3 kJ/mol

C(=C/[C:1]#[N:2])/C1CO1.OC([CH3:3])=[O:4]>>OC(=[CH2:3])[O:4][C:1](/C=C\C1CO1)=[NH:2]
broken C3-H5; formed C1-O4, N2-H5
Ea = 198 ± 3 kJ/mol, ΔE = +100 ± 3 kJ/mol

C[C:2]#C/C=[CH:1]\C#N.[SH2:3]>>C[C:2](=C=C[CH2:1]C#N)[SH:3]
broken S3-H4; formed C1-H4, C2-S3
Ea = 175 ± 2 kJ/mol, ΔE = -66 ± 2 kJ/mol

C[C:2]#C/C=[CH:1]\C#N.[SH2:3]>>C[CH:2]=C=C[CH:1](C#N)[SH:3]
broken S3-H4; formed C1-S3, C2-H4
Ea = 187 ± 2 kJ/mol, ΔE = -49 ± 2 kJ/mol

CC#C/C=C\[C:1]#[N:2].[SH2:3]>>CC#C/C=C\[C:1](=[NH:2])[SH:3]
broken S3-H4; formed C1-S3, N2-H4
Ea = 213 ± 2 kJ/mol, ΔE = -24 ± 2 kJ/mol

C[C:2]#[C:1]/C=C\C#N.[SH2:3]>>C/[C:2](=[CH:1]/C=C\C#N)[SH:3]
broken S3-H4; formed C1-H4, C2-S3
Ea = 233 ± 2 kJ/mol, ΔE = -151 ± 2 kJ/mol

CC1=[N:3]C([C:1](C)=[O:2])N[NH:4]1>>CC1=[N:4]N[C@H]2[C@@:1](C)([OH:2])[N:3]12
broken N4-H5; formed C1-N3, O2-H5
Ea = 184 ± 3 kJ/mol, ΔE = +94 ± 3 kJ/mol

CC1=[N:2]C(C(=O)[CH3:1])NN1>>CC1=[NH+]NC(C([O-])=[CH2:1])[NH:2]1
broken C1-H3; formed N2-H3
Ea = 203 ± 3 kJ/mol, ΔE = +164 ± 3 kJ/mol

CC1=[N:3][CH:2]([C:1](C)=O)[NH:5][NH:4]1>>CC([N:3]([C:1](C)=O)[CH:2]=[NH:5])=[NH:4]
broken C1-C2, N4-N5; formed C1-N3
Ea = 275 ± 9 kJ/mol, ΔE = -77 ± 3 kJ/mol

CC(=O)C1[N:1]=C(C)N[NH:2]1>>CC(=O)C1[NH:1]C(C)=[NH+][N-:2]1
broken N2-H3; formed N1-H3
Ea = 287 ± 3 kJ/mol, ΔE = +104 ± 3 kJ/mol

CC(=O)[CH:1]1NNC(C)=[N:2]1>>CC1=[NH+]N/[C:1](=C(/C)[O-])[NH:2]1
broken C1-H3; formed N2-H3
Ea = 322 ± 3 kJ/mol, ΔE = +170 ± 3 kJ/mol

CC(C(C)N(C)C#[C:1]C)=[C:2]=O>>CC1=[C:2]([O-])[C:1](C)=C=[N+](C)C1C
formed C1-C2
Ea = 117 ± 3 kJ/mol, ΔE = +38 ± 3 kJ/mol

CC([CH:3](C)[N:2](C)C#[C:1]C)=[C:4]=O>>C/C(=[CH:3]/C)[C:4](=O)[C:1](C)=C=[N:2]C
broken N2-C3; formed C1-C4
Ea = 133 ± 3 kJ/mol, ΔE = -122 ± 3 kJ/mol

CC#C[N:1]([CH3:2])[CH:3](C)C(C)=[C:4]=O>>C/C(=[CH:3]/C)[CH:4]=O.CC#C[N:1]=[CH2:2]
broken N1-C3, C2-H5; formed C4-H5
Ea = 234 ± 3 kJ/mol, ΔE = +56 ± 3 kJ/mol